Isomers, calculated energies in kcal/mol (gas phase, electronic energies; best shapes found; machine-learned potential, ±0.6 kcal/mol)

isomer,energy
COC(=O)CC(=O)C(N)=O,0.0
COC(=O)[C@H]1O[C@@H]1C(N)=O,25.4
COC(=O)[C@H]1O[C@@H]1C(=N)O,37.9
CO/C(O)=C1\OC1C(N)=O,66.5

isomer,energy
NC(=O)CC(=O)c1ccncc1,0.0
NC(=O)C(=O)Cc1ccncc1,1.2
NC(=O)[C@H]1O[C@@H]1c1ccncc1,23.9
NC(=O)C(=O)/C=C1/C=CN=CC1,25.3
N=C(O)[C@H]1O[C@@H]1c1ccncc1,36.4

isomer,energy
C/C=C(/C)[SiH](N)Br,0.0
CC[C@]1(C)N[Si@H]1Br,31.5
CC[C@]1(C)N[Si@@H]1Br,31.7

isomer,energy
OC1SCC=C1F,0.0
OC1CSC=C1F,1.8
C/C(O)=C(/F)C=S,5.5
F[C@]12CSC[C@H]1O2,7.1
C=C(O)C(F)C=S,16.7
O[C@H]1C[C@@]1(F)C=S,24.8
OC1=C(F)[CH-][SH+]C1,57.6

isomer,energy
C=NOC(C=O)C=C=O,0.0
O=C1CN2O[C@H]3[C@@H](O2)[C@@H]13,19.6
O=C=C[C@H]1ON2C[C@@H]1O2,40.8

isomer,energy
O=CC1=CO/C(=C(/P)S)C1,0.0
O=CC1=CO/C(=C(\P)S)C1,1.6
C=C1O[C@H]2C=CO[C@]1(S)P2,10.9
C=C(O/C=C\C=O)C(P)=S,22.9
C#C[C@H]1CC(=O)[C@@](P)(S)O1,26.9
C=C(OC=C=CO)C(P)=S,48.5
C=C1OC=C=COC1(P)S,61.9

isomer,energy
CC(=O)CC(C=O)c1ccc(F)cc1,0.0
CC(=O)/C=C/C(O)c1ccc(F)cc1,10.6
CC(=O)C[C@H]1O[C@H]1c1ccc(F)cc1,19.8

isomer,energy
CCC(=N)C#CCC=N,0.0
CCC(N)=C=C=CC=N,4.4
N=CCC#CC1(N)CC1,15.2

isomer,energy
CNC(=O)C(N)O,0.0
NCC(=O)C(N)O,15.9
N[C@H](O)[C@@]1(O)CN1,33.9

isomer,energy
CC#CC1(CC)CP1C,0.0
CC#C/C(=C\PC)CC,2.2
C=C=C=C(CC)CPC,14.1